Calculated reactions, lowest barriers found (gas phase, electronic energies; reactants and products apart; closed-shell steps only; machine-learned potential)

Reactions of C#CO[Si]1(ON)CNCCO1
- C#CO[Si]1(N)OCCNCO1: barrier 43.0 ± 2.2 kcal/mol, ΔE = -65.2 ± 0.8 kcal/mol
- C1CO[Si]2(CN1)NO2.C=C=O: barrier 53.4 ± 0.8 kcal/mol, ΔE = 22.8 ± 0.8 kcal/mol
- C#CO[Si](O)(CNC=C)ON: barrier 79.8 ± 0.8 kcal/mol, ΔE = 0.1 ± 0.8 kcal/mol
- C#CO[SiH]1CNCCO1.N=O: barrier 85.8 ± 0.8 kcal/mol, ΔE = 66.3 ± 0.8 kcal/mol
Reactions of COC1CN=C1C
- C=N/C(C)=C/OC: barrier 29.4 ± 0.5 kcal/mol, ΔE = -1.4 ± 0.5 kcal/mol
- C=O.CC1=CCN1: barrier 57.5 ± 0.5 kcal/mol, ΔE = 19.6 ± 0.5 kcal/mol
- C=C1NCC1OC: barrier 74.5 ± 0.5 kcal/mol, ΔE = 6.1 ± 0.5 kcal/mol
- CC1=NC=C1.CO: barrier 89.0 ± 0.5 kcal/mol, ΔE = 49.9 ± 0.5 kcal/mol
Reactions of N/N=C/Cl.SCC1=NS1
- SCC1(N/N=C/Cl)NS1: barrier 29.7 ± 0.7 kcal/mol, ΔE = -29.0 ± 0.6 kcal/mol
Reactions of C[C@]1(F)C[C@@H]1Cl.O=CSC#CBr
- C[C@]1(F)C[C@@H]1[C@@](Cl)(Br)[C]SC=O: barrier 71.8 ± 0.8 kcal/mol, ΔE = 6.5 ± 0.9 kcal/mol
- C[C@]1(/C(Br)=C(\F)SC=O)C[C@@H]1Cl: barrier 80.7 ± 0.8 kcal/mol, ΔE = -43.3 ± 0.8 kcal/mol
Reactions of CC1=CCC=CC1(C)Cl
- Cc1ccccc1C.Cl: barrier 26.3 ± 0.6 kcal/mol, ΔE = -15.1 ± 0.6 kcal/mol
Reactions of C=C[C@H](C)[Si@H](S)COC
- C/C=C\C.COC[SiH]=S: barrier 26.0 ± 0.6 kcal/mol, ΔE = 24.6 ± 0.6 kcal/mol
- C/C=C/C.COC[Si-]=[SH+]: barrier 47.9 ± 0.6 kcal/mol, ΔE = 36.5 ± 0.6 kcal/mol
- COC[Si@H]1SCC[C@@H]1C: barrier 59.7 ± 0.6 kcal/mol, ΔE = -15.7 ± 0.6 kcal/mol
- C[C@H]1CCCOC[Si@H]1S: barrier 94.1 ± 0.6 kcal/mol, ΔE = -17.5 ± 0.6 kcal/mol
Reactions of CC/N=C/[C@]1(C)O[C@@H]1C
- CC/N=C/C(C)C(C)=O: barrier 54.8 ± 2.1 kcal/mol, ΔE = -21.9 ± 0.6 kcal/mol
- C=CC(C)(O)/C=N/CC: barrier 63.9 ± 0.6 kcal/mol, ΔE = -8.8 ± 0.6 kcal/mol
Reactions of CC(C)c1ccccc1
- CC1CC12C=CCC=C2: barrier 89.4 ± 0.4 kcal/mol, ΔE = 40.0 ± 0.4 kcal/mol
- CC(C)C1=C=CC=CC1: barrier 108.3 ± 0.5 kcal/mol, ΔE = 75.0 ± 0.4 kcal/mol
Reactions of O=C=C1CC[C@H]2N=N[C@@H]12
- N#N.O=C=C1C=CCC1: barrier 26.7 ± 2.1 kcal/mol, ΔE = -57.0 ± 0.6 kcal/mol
Reactions of O=C=C(CF)/N=C/F
- O=C1C(CF)=NC1F: barrier 31.8 ± 0.6 kcal/mol, ΔE = 5.6 ± 0.6 kcal/mol
- C=C(/N=C/F)C(=O)F: barrier 50.3 ± 0.6 kcal/mol, ΔE = -23.4 ± 0.6 kcal/mol
Reactions of C[C@H](O)[C@]12O[C@H]1C2=N
- CC(O)C(=C=N)C=O: barrier 22.4 ± 0.6 kcal/mol, ΔE = -60.6 ± 0.6 kcal/mol
- CC(O)C(=O)C=C=N: barrier 23.4 ± 0.6 kcal/mol, ΔE = -63.6 ± 0.6 kcal/mol
- C/C(=C/O)C(=N)C=O: barrier 25.1 ± 2.1 kcal/mol, ΔE = -71.2 ± 0.6 kcal/mol
- C[C@@H]1O[C@@]12OC=C2N: barrier 35.4 ± 0.6 kcal/mol, ΔE = -23.2 ± 0.6 kcal/mol
Reactions of CC(N)(Br)C=O
- CC(N)C(=O)Br: barrier 40.2 ± 0.4 kcal/mol, ΔE = -4.5 ± 0.4 kcal/mol
- CC(=N)Br.[C-]#[O+].[H][H]: barrier 78.9 ± 0.5 kcal/mol, ΔE = 31.3 ± 0.4 kcal/mol